Computed reactions and their energies (gas phase, no zero-point energy; relative to separate molecules; ±0.7 kcal/mol)

From C=CC=C.O=C(Cl)CCO
* C=CC(Cl)CC(=O)CCO, energy change -14.2 kcal/mol
* C=C=CCC(O)(Cl)CCO, energy change 4.0 kcal/mol  (addition)
* C=CCCO/C(Cl)=C\CO, energy change 9.9 kcal/mol  (addition)
* C=C[C@@H]1C[C@@](Cl)(CCO)O1, energy change 1.3 kcal/mol  ([2+2] cycloaddition)
* C=C[C@@H](C)[C@H](CO)C(=O)Cl, energy change -19.4 kcal/mol  (addition)
From C=C/C=C/OC.CCCC(=O)Cl
* C=CC(COC)O/C(Cl)=C\CC, energy change 13.8 kcal/mol  (addition)
* CC/C=C(/Cl)OCC/C=C/OC, energy change 8.8 kcal/mol  (addition)
From C=C/C=C/OC.CC(=O)Cl
* CO[C@@H]1C=CC[C@@](C)(Cl)O1, energy change -19.8 kcal/mol  ([4+2] cycloaddition)
* CO[C@@H]1C=CC[C@](C)(Cl)O1, energy change -19.2 kcal/mol  ([4+2] cycloaddition)
* CO[C@@H]1C=CCO[C@@]1(C)Cl, energy change -12.7 kcal/mol  ([4+2] cycloaddition)
* C=CCC(OC)OC(=C)Cl, energy change 6.7 kcal/mol  (addition)
* C/C=C\C(CC(=O)Cl)OC, energy change -17.4 kcal/mol  (addition)
* C=C=C[C@@H](OC)[C@](C)(O)Cl, energy change 8.4 kcal/mol  (addition)
* CO/C=C/C(C)CC(=O)Cl, energy change -19.8 kcal/mol  (addition)
* C=C=C[C@@H](OC)[C@@](C)(O)Cl, energy change 9.2 kcal/mol  (addition)
* COC/C=C\CCC(=O)Cl, energy change -13.0 kcal/mol  (addition)
From C=C/C=C/OC.O=C(Cl)CC1CO1
* CO/C=C/[C@@H](C)O/C(Cl)=C\[C@@H]1CO1, energy change 0.8 kcal/mol  (addition)
* COC=C=CC[C@@](O)(Cl)C[C@H]1CO1, energy change 4.1 kcal/mol  (addition)
* C=C[C@@H](COC)O/C(Cl)=C\[C@@H]1CO1, energy change 11.5 kcal/mol  (addition)
* C/C=C\[C@@H](OC)[C@]1(CC(=O)Cl)CO1, energy change -21.0 kcal/mol  (addition)
* COC/C=C\C[C@@H](C(=O)Cl)[C@H]1CO1, energy change -14.2 kcal/mol  (addition)
* COC/C=C\C[C@@H]1O[C@@H]1CC(=O)Cl, energy change -16.8 kcal/mol  (addition)
* COC/C=C\CC1(CC(=O)Cl)CO1, energy change -17.9 kcal/mol  (addition)